Loss of isocyanic acid, calculated (electronic energies, gas phase; products apart; closed-shell steps only; ±0.8 kcal/mol)

(reaction energy, barrier; kcal/mol)
CCC(C)(N)OC#N | CCC(C)=N.N=C=O | -3 | 6
CC/C(C)=C(\O)OC#N | CCC(C)=C=O.N=C=O | -15 | 27
CC(=O)OC(=O)CC(N)=O | C=C(O)OC(C)=O.N=C=O | 33 | 49
NC(=O)CC(=O)OC(=O)CC(F)(F)F | C=C(O)OC(=O)CC(F)(F)F.N=C=O | 35 | 51
CSCC(=O)OC(=O)CC(N)=O | CSCC(=O)OC(C)=O.N=C=O | 15 | 85
NC(=O)CC(=O)OC(=O)CCF | CC(=O)OC(=O)CCF.N=C=O | 15 | 86